Isomers by computed energy, eV (gas phase, no zero-point energy; best shapes found; ±0.03 eV)

isomer,energy
CC(C)(C)C(C#[O+])C(=O)O,0.00
CC(=O)C(C(=O)O)[C+](C)C,0.33
C[C+](C)CC(C=O)C(=O)O,0.53

isomer,energy
CC[C@@H]1C=C(C(C)=O)[C@H](C)C1,0.00
C=C(O)C1=C[C@@H](CC)C[C@H]1C,0.50
CC/C=C/C(C(C)=O)=C(C)C,0.76
C/C(O)=C1/[C@H]2[C@H](C)[C@H]2C[C@H]1C,0.84

isomer,energy
C[C@H]1S[C@@]12S[C@H]1CC[C@@H]2C1,0.00
C/C=C1/S[C@@H]2CC[C@@H](C2)S1,0.04
CCC(=S)SC1C=CCC1,0.39
CCC(=S)SC1CC=CC1,0.40
CC[C@@]12S[C@H]3CC[C@@H](S1)[C@H]32,0.44
C/C=C(\S)SC1CC=CC1,0.82

isomer,energy
C=NOC(F)CC(C)=N,0.00
C=NOC(F)CC(=C)N,0.12
[CH]NOC(F)CC(C)=N,1.81

isomer,energy
C#CC/C=C(\[O-])[C@@H](O)[C@@H]1CO1,0.00
C#CCC/C([O-])=C(\O)C1CO1,0.32
C#CCCC(=O)[C@@H]([O-])[C@@H]1CO1,0.41
C#CCCC(=O)[C@H]1O[C@@H]1C[O-],0.77
[CH-]=C1CCC(=O)[C@H]([C@@H]2CO2)O1,0.90
C#CCCC(=O)O[CH-]C1CO1,1.29

isomer,energy
CC(=S)[C@@H]1CN[C@H](C)C1,0.00
C/C(S)=C1\CNC(C)C1,0.08
C=C(S)[C@@H]1CN[C@H](C)C1,0.31
C/C=N/CC(C)C(C)=S,0.36
C=CCC(CN)C(C)=S,0.63
C/C([S-])=C1/C[NH2+]C(C)C1,1.29
CC(=S)[C@H]1[CH-][C@@H](C)[NH2+]C1,3.13